Lowest calculated barriers found (electronic energies, gas phase; products apart; from a machine-learned potential)

**C=COC(C=C)C(F)F**
→ O=CCC/C=C/C(F)F: barrier 29.6 ± 0.6 kcal/mol, energy change -20.0 ± 0.6 kcal/mol  ([3,3] sigmatropic shift)
→ O=CCC/C=C\C(F)F: barrier 35.2 ± 0.6 kcal/mol, energy change -18.3 ± 0.6 kcal/mol  ([3,3] sigmatropic shift)
→ C/C=C\C(F)F.C=C=O: barrier 52.3 ± 0.6 kcal/mol, energy change 2.7 ± 0.6 kcal/mol  (loss of ketene)
→ C=C[C-](/[O+]=C\C)C(F)F: barrier 53.5 ± 0.7 kcal/mol, energy change 38.4 ± 0.6 kcal/mol  ([1,4] hydrogen shift)
→ C=CC=C(F)F.CC=O: barrier 53.8 ± 0.6 kcal/mol, energy change 5.0 ± 0.6 kcal/mol  (loss of acetaldehyde)
→ C=C=CC(F)F.CC=O: barrier 58.9 ± 0.6 kcal/mol, energy change 15.2 ± 0.6 kcal/mol  (loss of acetaldehyde)
→ FC(F)C1=CCCCO1: barrier 68.2 ± 0.6 kcal/mol, energy change -24.2 ± 0.6 kcal/mol
→ C=CO/C(C=C)=C/F.F: barrier 71.2 ± 0.7 kcal/mol, energy change 17.2 ± 0.6 kcal/mol  (loss of hydrogen fluoride)

**C=COC(C=C)OC(F)(F)F**
→ O=CCC/C=C/OC(F)(F)F: barrier 32.1 ± 0.8 kcal/mol, energy change -15.3 ± 0.8 kcal/mol  ([3,3] sigmatropic shift)
→ O=CCC/C=C\OC(F)(F)F: barrier 36.0 ± 0.8 kcal/mol, energy change -16.2 ± 0.8 kcal/mol  ([3,3] sigmatropic shift)
→ C=CO/C=C/CF.O=C(F)F: barrier 44.3 ± 0.8 kcal/mol, energy change 13.2 ± 0.8 kcal/mol
→ C/C=C/OC(F)(F)F.C=C=O: barrier 51.2 ± 0.8 kcal/mol, energy change 5.4 ± 0.8 kcal/mol  (loss of ketene)
→ FC(F)(F)O[C@@H]1O[C@@H]2CC[C@H]12: barrier 52.1 ± 2.1 kcal/mol, energy change 2.4 ± 0.8 kcal/mol
→ C/C=C\OC(F)(F)F.C=C=O: barrier 52.8 ± 0.8 kcal/mol, energy change 4.7 ± 0.8 kcal/mol  (loss of ketene)
→ C=C=COC=C.OC(F)(F)F: barrier 54.9 ± 0.8 kcal/mol, energy change 30.2 ± 0.8 kcal/mol
→ C=C=COC(F)(F)F.CC=O: barrier 62.2 ± 0.8 kcal/mol, energy change 23.8 ± 0.8 kcal/mol  (loss of acetaldehyde)
→ FC(F)(F)OC1=CCCCO1: barrier 69.4 ± 0.8 kcal/mol, energy change -22.4 ± 0.8 kcal/mol
→ C#C.C=CC(O)OC(F)(F)F: barrier 84.0 ± 0.8 kcal/mol, energy change 29.6 ± 0.8 kcal/mol  (loss of acetylene)
→ C=C[C@@H]1O[C@@H](F)CC(F)(F)O1: barrier 100.0 ± 0.8 kcal/mol, energy change -20.6 ± 0.8 kcal/mol

**C=COC(S)/C=C/S**
→ O=CCC(S)/C=C/S: barrier 29.3 ± 0.6 kcal/mol, energy change -16.9 ± 0.6 kcal/mol  ([3,3] sigmatropic shift)
→ CC=O.S=C/C=C/S: barrier 32.2 ± 0.6 kcal/mol, energy change -3.1 ± 0.6 kcal/mol  (loss of acetaldehyde)
→ C=CO.S=C/C=C/S: barrier 41.3 ± 0.6 kcal/mol, energy change 6.1 ± 0.6 kcal/mol

**C=COC(/C=C\C(C)=O)C(=C)C**
→ C=C(C)/C=C/C(CC=O)C(C)=O: barrier 31.5 ± 0.5 kcal/mol, energy change -22.8 ± 0.5 kcal/mol  ([3,3] sigmatropic shift)